Loss of ketene, calculated barrier and reaction energy (gas phase, no zero-point energy; products apart; closed-shell steps only; ±0.5 kcal/mol)

(barrier, reaction energy; kcal/mol)
C#COC(CON)OO → C=C=O.NO/C=C\OO: 31.4, -11.6
C=C1ON2CC2(CCl)O1 → C=C=O.C=NC(=O)CCl: 34.1, -35.0
CC(=O)OC(F)Cl → C=C=O.OC(F)Cl: 62.4, 32.6
C#CC(CCC=C)C(C)=O → C=C=CCCC=C.C=C=O: 69.8, 26.7
N#CN(O)CC=O → C=C=O.N=C=NO: 73.4, 22.9
CC(=O)C1(C(=O)F)CN1 → C=C=O.O/C(F)=C1\CN1: 78.2, 68.4
CC(=O)CC(F)Cl → C=C=O.CC(F)Cl: 92.1, 25.8
CC(=O)C(F)Cl → C=C=O.FCCl: 95.6, 26.9